Calculated relative energies of isomers, kcal/mol (gas phase, electronic energies; best shapes found; from a machine-learned potential)

O=COCOc1ccccc1  0.0
O=COCOC1=C=CC=CC1  70.2 ± 0.5
C1=C[C@@H]2O[C@H]3OCOC2=C[C@@H]13  73.7 ± 0.5

CC1COC(=O)N1  0.0
CC(O)CN=C=O  14.2 ± 0.5
CC(CO)N=C=O  14.7 ± 0.5
CC1COC(O)=N1  15.5 ± 0.5
CC1CN1C(=O)O  22.8 ± 0.5

C=C(Br)CC(=S)C(Cl)NC  0.0
C=C(Br)C/C(S)=C(\Cl)NC  2.2 ± 0.7
C=C(Br)/C=C(/S)C(Cl)NC  5.4 ± 0.7

CCN1C=CC(=C=O)C1=O  0.0
C/C=N\C=C/C(=C=O)C=O  25.9 ± 0.7
CC/N=C/C1C(=O)C1=C=O  57.9 ± 0.7

C#CC1NCOC1(C)C  0.0
C=C1C2N1COC2(C)C  1.6 ± 0.6
C#CC(N=C)C(C)(C)O  8.0 ± 0.6
C=C=CNCOC(=C)C  13.8 ± 0.6
CC12CC[C-]3C1[NH+]3CO2  34.6 ± 0.6

CCCC1(C(=O)Br)CC1  0.0
CCCC1=C(Br)OCC1  7.7 ± 0.6
CCCC1C[CH-][O+]=C1Br  54.9 ± 2.1
CCCC1=C(Br)[OH+]C[CH-]1  75.5 ± 0.6